Isomers, calculated energies in kcal/mol (gas phase, electronic energies; best shapes found)

NC(=O)CC(=O)CF < NC1(F)CC(=O)CO1 < NC1(F)C=C(O)CO1 < N=C(F)CC(=O)CO < CC(=O)COC(=N)F < NC1(F)CC(O)=CO1 < C=C(O)COC(=N)F
0.0, 4.5 ± 0.6, 15.6 ± 0.6, 15.7 ± 0.6, 16.8 ± 0.6, 19.4 ± 0.6, 22.8 ± 0.6

CC(C)C(=O)CCC=N < CC(C)=C1CCC(N)O1 < CC(C)=C(O)CCC=N < CCC(OC=N)=C(C)C < CC(C)=C([O-])CCC=[NH2+]
0.0, 0.5 ± 0.6, 9.0 ± 0.6, 12.3 ± 0.6, 56.1 ± 2.1

C[C@@H]1[Si@@H](N)C[C@@H](S)[C@]1(C)CF < C[C@H]([Si@H](C)N)[C@](C)(C=S)CF < C=C([Si@H](C)N)[C@@](C)(CF)CS
0.0, 12.5 ± 0.8, 13.2 ± 0.8

CCC(=O)SC#CC(=O)F < CCC(=O)SC(F)=C=C=O < CCC(=O)OC#CC(F)=S < CCC(=S)OC(=O)C#CF
0.0, 10.1 ± 0.7, 22.4 ± 0.7, 36.1 ± 0.7